[1,5] hydrogen shift: 6 computed examples (gas phase, no zero-point energy; closed-shell steps only; ±0.03 eV)

(reaction energy, barrier; eV)
C=N/C=C\C=C(C)C | C/N=C\C=C=C(C)C | 0.65 | 1.82
C=C=C=C1SSCOC1C | CC#CC1=C(C)OCSS1 | -0.73 | 2.70
C=CN=C=C=C=CS | C=C/N=C\C#CC=S | -0.57 | 1.83
OC1=C2N=CCC2PC=C1 | OC1=CC=P[C@H]2CC=N[C@H]12 | 0.11 | 1.36
C#C/C(=C/C=C)CN=C=NC | C#CC(/C=C\C)=C\N=C=NC | -0.12 | 1.64
O=NC1=CCCCO1 | O/N=C1/C=CCCO1 | -0.76 | 3.33